Calculated reactions, lowest barriers found (electronic energies, gas phase; ±1.2 kJ/mol)

reactant: C=CC/[O+]=C(/C)O
product: CC1=[O+]CC(C)O1
barrier: 104 kJ/mol
reaction energy: -76 kJ/mol

reactant: C=CC/[O+]=C(/C)O
product: CC1(O)CCC=[O+]1
barrier: 166 kJ/mol
reaction energy: -39 kJ/mol